Calculated reaction energies (electronic energies, gas phase; relative to the pair in contact; products in contact; from a machine-learned potential, ±4 kJ/mol)

Reactions of CC(=O)OC(C)=O.O=P([O-])(O)O

| product | reaction energy (kJ/mol) | kind |
|---|---|---|
| CC(=O)O.CC(=O)OP(=O)([O-])O | -74 |  |
| C=C([O-])OC(C)=O.O=P(O)(O)O | +35 | hydrogen transfer between molecules |
| CC(=O)OC(C)(O)OP(=O)([O-])O | +1 | addition |

Reactions of CC#[O+].FCOc1ccccc1

| product | reaction energy (kJ/mol) | kind |
|---|---|---|
| C=C=O.FC/[O+]=C1\C=CC=CC1 | +88 | hydrogen transfer between molecules |
| C=C(O)[O+](CF)c1ccccc1 | +102 | addition |

Reactions of CC(C)(C)CF.C[C+](C)C

| product | reaction energy (kJ/mol) | kind |
|---|---|---|
| CC(C)C[F+]CC(C)(C)C | +59 | addition |
| CC(C)C.CC[C+](C)CF | +70 |  |
| C.C[C+](C)CC(C)(C)CF | +2 |  |
| C=C(C)C.CC[C+](C)CF.[H][H] | +204 | loss of hydrogen |